Lowest calculated barriers found (gas phase, no zero-point energy; reactants and products apart; closed-shell steps only)

reaction, barrier, reaction energy (kcal/mol)
CCCC1=CC(O)N1C>>CCCC(/C=C/O)=N\C  21.1 ± 0.7  -14.7 ± 0.6
CCCC1=CC(O)N1C>>CCCC(/C=C/O)=N/C  33.1 ± 0.7  -13.5 ± 0.6
CCCC1=CC(O)N1C>>CCC/C(CC=O)=N\C  47.5 ± 0.7  -19.2 ± 0.6
CCCC1=CC(O)N1C>>CCCC1(O)C=CN1C  77.3 ± 0.6  2.8 ± 0.6
O=CC1=NCCC1>>[C-]#[O+].[C]1CCCN1  65.0 ± 0.5  36.8 ± 0.5
O=CC1=NCCC1>>[O-]/C=C1\CCC=[NH+]1  67.6 ± 0.5  24.6 ± 0.5
O=CC1=NCCC1>>C=N/C(C=O)=C\C  85.1 ± 0.5  18.4 ± 0.5
O=CC1=NCCC1>>C=C(C=O)/N=C\C  89.9 ± 0.5  17.3 ± 0.5
O=CC1=NCCC1>>O/C=C1\CCC=N1  91.0 ± 0.5  6.8 ± 0.5
NC1C(=O)C=CCN1O>>[NH3+]/C=C([O-])/C=C\CN=O  57.0 ± 0.6  56.7 ± 0.6
NC1C(=O)C=CCN1O>>NC1=NCC=CC1=O.O  59.2 ± 0.7  -38.0 ± 0.6
NC1C(=O)C=CCN1O>>NC1N=CC=CC1=O.O  60.7 ± 0.7  -22.0 ± 0.6
NC1C(=O)C=CCN1O>>N=CC(=O)/C=C\CNO  64.1 ± 0.6  20.3 ± 0.7
NC1C(=O)C=CCN1O>>ON1CC=C[C@@]2(O)N[C@@H]12  68.1 ± 0.6  26.8 ± 0.6
NC1C(=O)C=CCN1O>>N[C@@H]1C(=O)C[C@@H]2CN1O2  74.7 ± 0.6  14.5 ± 0.6
NC1C(=O)C=CCN1O>>C/C=C\C(=O)C(N)N=O  110.2 ± 0.7  22.8 ± 0.6
C=C=C=C1CC1.O=CC(F)CF>>FC[C@@H](F)[C@H]1CC#CC2(CC2)O1  23.4 ± 0.8  -7.1 ± 0.9
C#CCCN=S.C=NBC(=C)N>>C=NB(SN1CCC1=C)C(=C)N  22.6 ± 2.2  -67.4 ± 2.2
CCC1=C(CC)N2S[C@@H]2[C@H]1O>>CCC(=N/C=S)/C(=C/O)CC  33.7 ± 2.1  -3.1 ± 0.8
CCC1=C(CC)N2S[C@@H]2[C@H]1O>>CCC1=C(CC)C(O)C(S)=N1  35.7 ± 2.1  -18.4 ± 0.8
CCC1=C(CC)N2S[C@@H]2[C@H]1O>>CCC1=NSC=C(O)C1CC  53.2 ± 0.8  -17.9 ± 0.8
CCC1=C(CC)N2S[C@@H]2[C@H]1O>>CCC1=NSCC(O)=C1CC  54.2 ± 0.8  -18.9 ± 0.8
CC[C@@]1(OC)CO[C@H]1C>>C=C(CC)OC.CC=O  68.5 ± 0.4  0.9 ± 0.4
CC[C@@]1(OC)CO[C@H]1C>>C=COCC(CC)OC  97.5 ± 0.4  0.8 ± 0.4
O=C(Cl)[C@@]12C[C@@H](CN1)O2>>C=C(NCC=O)C(=O)Cl  26.4 ± 0.6  -17.6 ± 0.6
O=C(Cl)[C@@]12C[C@@H](CN1)O2>>C=CCNC(=O)C(=O)Cl  37.1 ± 2.1  -28.4 ± 0.6
O=C(Cl)[C@@]12C[C@@H](CN1)O2>>O=C(Cl)C1=NCC(O)C1  57.7 ± 0.6  -26.7 ± 0.7
O=C(Cl)[C@@]12C[C@@H](CN1)O2>>O=C1C[C@H]2CN[C@]1(Cl)O2  72.6 ± 0.7  -18.7 ± 0.6
O=C(Cl)[C@@]12C[C@@H](CN1)O2>>Cl[C@@]12C[C@@H](CN1)O2.[C-]#[O+]  80.7 ± 0.6  7.0 ± 0.6
C=C=C1OC(=S)C1(O)CC>>C=C=C=C(O)CC.O=C=S  35.7 ± 2.1  -17.8 ± 0.7
C=C=C1OC(=S)C1(O)CC>>C=C1C(=O)C(O)(CC)C1=S  47.4 ± 0.8  -21.4 ± 0.7
C=C=C1OC(=S)C1(O)CC>>CC#COC(=S)C(=O)CC  51.6 ± 0.8  2.1 ± 0.7
C=C=C1OC(=S)C1(O)CC>>C=C=COC(=S)C(=O)CC  64.8 ± 0.7  -6.2 ± 0.7
C=C(BSNC)CC>>C=CB(CC)SNC  62.7 ± 0.6  -4.4 ± 0.6
C=CNC(=C)/C=N\N>>C=C/N=C(C)\C=N/N  63.6 ± 0.6  -1.8 ± 0.6
C=CNC(=C)/C=N\N>>C=C(/C=N\N)/N=C/C  65.7 ± 0.6  -3.8 ± 0.6
C=CNC(=C)/C=N\N>>C#C.CC(=N)/C=N\N  73.9 ± 0.6  29.4 ± 0.6
C=CNC(=C)/C=N\N>>N/N=C\C1CCC=N1  80.2 ± 0.6  -15.9 ± 0.6
C[C@@H]1C[C@@H]1C(Cl)(Cl)N=O>>CC1C/C1=C(\Cl)N=O.Cl  62.7 ± 2.1  17.6 ± 0.6
C[C@@H]1C[C@@H]1C(Cl)(Cl)N=O>>CC1C=C1.ON=C(Cl)Cl  69.2 ± 0.6  35.6 ± 0.6
C[C@@H]1C[C@@H]1C(Cl)(Cl)N=O>>CC(/C=C(/Cl)N=O)CCl  69.8 ± 0.6  -14.8 ± 0.6
C[C@@H]1C[C@@H]1C(Cl)(Cl)N=O>>C=CCCC(Cl)(Cl)N=O  73.5 ± 2.1  -7.5 ± 0.6
C[C@@H]1C[C@@H]1C(Cl)(Cl)N=O>>C=C(CC)C(Cl)(Cl)N=O  76.0 ± 2.1  -7.0 ± 0.6